Calculated reactions (gas phase, electronic energies; relative to separate molecules; machine-learned potential)

Reactant: C=C1CN2SC12
Product: C=C1[CH-][S+]=NC1
Barrier: 28.3 ± 2.1 kcal/mol

Reactant: C=C1CN2SC12
Product: C=C1CN=CS1
Barrier: 45.2 ± 2.0 kcal/mol

Reactant: C=C1CN2SC12
Product: C=C1C=NC1S
Barrier: 53.7 ± 2.0 kcal/mol

---

Reactant: CON([BH2-]C(=S)OCO)C#[NH+]
Product: CON(BC(=S)OCO)C=N
Barrier: 22.5 ± 0.8 kcal/mol

Reactant: CON([BH2-]C(=S)OCO)C#[NH+]
Product: C=O.CON([BH2-]C([O-])=[SH+])C#[NH+]
Barrier: 25.1 ± 0.8 kcal/mol

Reactant: CON([BH2-]C(=S)OCO)C#[NH+]
Product: CON([BH2-]C#[S+])C#N.OCO
Barrier: 27.3 ± 0.8 kcal/mol

Reactant: CON([BH2-]C(=S)OCO)C#[NH+]
Product: BN(OC)C(=N)C(=S)OCO
Barrier: 46.0 ± 0.8 kcal/mol

Reactant: CON([BH2-]C(=S)OCO)C#[NH+]
Product: C=O.CON([BH2-]C(O)=S)C#[NH+]
Barrier: 55.6 ± 0.8 kcal/mol

---

Reactant: BC1(C)B(C)C2=CCC=C1N2
Product: BC(C)=C=CCC1B(C)C1=N
Barrier: 38.3 ± 0.8 kcal/mol

Reactant: BC1(C)B(C)C2=CCC=C1N2
Product: B[C@]1(C)B(C)C2=CC[C@@H]3[C@H]1N23
Barrier: 72.0 ± 0.8 kcal/mol

---

Reactant: CN.COS(=O)(=O)OC
Product: CNS(=O)(O)(OC)OC
Barrier: 54.2 ± 0.6 kcal/mol

Reactant: CN.COS(=O)(=O)OC
Product: C.C[NH2+]COS(=O)(=O)[O-]
Barrier: 77.5 ± 0.6 kcal/mol

Reactant: CN.COS(=O)(=O)OC
Product: COS(=O)(O)(CN)OC
Barrier: 101.4 ± 0.8 kcal/mol